Calculated reaction path (gas phase, electronic energies; machine-learned potential, ±0.5 kcal/mol)

CC#CN(S)CN → C=N.CC=C=NS

Start (Å)
C 0.54 1.35 2.61
C -0.00 0.83 1.35
C -0.50 0.44 0.32
N -1.01 0.01 -0.86
S -2.29 -1.10 -0.76
C 0.01 -0.25 -1.91
N 0.89 -1.36 -1.70
H 1.13 2.24 2.43
H 1.17 0.61 3.11
H -0.27 1.62 3.28
H -1.66 -2.14 -0.17
H -0.55 -0.41 -2.83
H 0.59 0.66 -1.99
H 0.39 -2.24 -1.69
H 1.40 -1.26 -0.83

Saddle point (Å), 39 kcal/mol above the start
C 0.88 0.70 2.27
C 0.23 0.32 0.98
C -0.77 0.56 0.25
N -1.46 0.52 -0.83
S -2.75 -0.62 -0.87
C 0.25 -0.25 -2.03
N 0.99 -0.93 -1.19
H 1.54 1.56 2.13
H 1.48 -0.12 2.65
H 0.13 0.96 3.01
H -2.33 -1.47 0.08
H -0.46 -0.73 -2.69
H 0.52 0.78 -2.21
H 0.68 -1.90 -1.11
H 0.93 -0.40 -0.10

Product (Å), 6 kcal/mol from the start
C 0.61 0.94 2.40
C 0.46 0.43 1.00
C -0.65 0.52 0.31
N -1.66 0.66 -0.38
S -2.86 -0.56 -0.45
C 0.49 -0.59 -2.49
N 1.25 -1.32 -1.77
H 1.34 1.75 2.44
H 0.96 0.15 3.06
H -0.34 1.32 2.79
H -2.30 -1.48 0.36
H -0.36 -0.96 -3.05
H 0.69 0.47 -2.54
H 0.93 -2.29 -1.81
H 1.30 -0.02 0.49

Bond lengths, start to saddle to product (Å; atoms in order): N4–C6 1.48, 2.22, 3.26; N7–H15 1.01, 1.22, 2.61; C2–H15 3.33, 1.47, 1.08